[1,5] hydrogen shift, calculated barrier and reaction energy (gas phase, electronic energies; closed-shell steps only; from a machine-learned potential)

barrier, reaction energy in kJ/mol
- C=C(Cl)C1=NCC2CC=C12 → C/C(Cl)=C1/N=CC2CC=C12: 392 ± 3, -8 ± 3
- COCc1ccccn1 → CO/C=C1\C=CCC=N1: 361 ± 3, 101 ± 3
- OB(O)c1cccnc1 → [O-]B(O)C1=CCC=[N+]=C1: 454 ± 3, 351 ± 9
- C=NC(=S)C1=C(C)C1 → C=N/C(S)=C1\CC1=C: 145 ± 2, 22 ± 2
- C=C/N=C1/CN1 → C/C=N\C1=NC1: 138 ± 2, -13 ± 2
- CC#CC1=NOS1 → C=C=C=C1NOS1: 298 ± 2, 127 ± 2